Computed reactant, transition state and product (gas phase, electronic energies; from a machine-learned potential, ±6 kJ/mol)

CCC1=CCN(C)O1 → CCC(=O)C1CN1C ([1,3] shift of a group)

19
reactant, positions in Å
C 2.2 1.8 1.0
C 0.7 1.6 1.1
C 0.2 0.4 0.4
C 0.9 -0.6 -0.3
C -0.1 -1.5 -0.8
N -1.3 -1.2 -0.1
C -2.5 -1.2 -0.9
O -1.1 0.2 0.4
H 2.7 1.0 1.4
H 2.4 2.7 1.6
H 2.5 2.0 0.0
H 0.4 1.5 2.2
H 0.1 2.4 0.7
H 2.0 -0.6 -0.4
H -0.3 -1.4 -1.9
H 0.1 -2.6 -0.7
H -2.7 -2.2 -1.2
H -3.4 -0.9 -0.2
H -2.4 -0.5 -1.7

19
transition state, 149 kJ/mol above the reactant
C 2.2 1.8 0.7
C 0.7 1.7 1.2
C -0.0 0.4 0.8
C 0.7 -0.7 0.2
C -0.2 -1.6 -0.7
N -1.5 -1.6 -0.1
C -2.5 -1.3 -1.0
O -1.2 0.4 0.9
H 2.8 1.0 1.1
H 2.6 2.8 1.0
H 2.2 1.8 -0.4
H 0.7 1.7 2.3
H 0.1 2.5 0.8
H 1.8 -0.7 0.1
H -0.1 -1.3 -1.8
H 0.3 -2.6 -0.6
H -2.6 -2.1 -1.7
H -3.4 -1.1 -0.5
H -2.3 -0.4 -1.6

19
product, -82 kJ/mol relative to the reactant
C 2.0 1.8 0.6
C 0.5 1.7 0.9
C -0.1 0.7 -0.1
C 0.2 -0.7 0.1
C 0.1 -1.7 -1.1
N -0.8 -1.8 0.1
C -2.2 -1.4 -0.1
O -0.8 1.1 -1.0
H 2.6 0.9 0.6
H 2.5 2.5 1.3
H 2.2 2.3 -0.4
H 0.4 1.3 1.9
H 0.0 2.6 0.8
H 1.0 -0.9 0.8
H -0.3 -1.2 -2.0
H 0.8 -2.5 -1.2
H -2.8 -2.3 -0.4
H -2.6 -1.0 0.8
H -2.3 -0.6 -0.9

Changing bonds at start, saddle and product (Å; atoms numbered as listed): N6–O8 1.47, 2.28, 3.06; C4–N6 2.31, 2.37, 1.48